Loss of water, calculated reaction energy (electronic energies, gas phase; products apart; closed-shell steps only; ±2 kJ/mol)

reaction energy in kJ/mol
CC(C)C1CC=CN1O>>CC(C)C1C=CC=N1.O  -120
NC1(O)NOCO1>>NC1=NOCO1.O  +33
NC1(O)NOCO1>>N=C1NOCO1.O  +53
CC(N=C=O)=C(O)O>>CC(=C=O)N=C=O.O  +94
C[C@@](S)([C@H]1NS1)[C@H](N)O>>C[C@](S)(C=N)[C@H]1NS1.O  +56
OCC/C=C/F>>C=C/C=C/F.O  +38
O=C(O)CC/C=C/CCO>>C=C/C=C/CCC(=O)O.O  +36
OC(CF)(CS)CCP>>FC/C(=C/CP)CS.O  +63
CS/C=C\CC(=O)O>>CS/C=C\C=C=O.O  +142
CC1=C(O)CSCO1>>CC1=C=CSCO1.O  +185
C[C@]1(Cl)C[C@@]12C[C@H]2O>>CC1(Cl)CC12C=C2.O  +157